Lowest calculated barriers found (electronic energies, gas phase; reactants and products apart; machine-learned potential)

# C#CCC1CN1.O=CO
- O=CO/C=C/CC1CN1: Ea = 155 ± 3 kJ/mol, ΔE -106 ± 3 kJ/mol
- OC(O)C=C=CC1CN1: Ea = 164 ± 3 kJ/mol, ΔE -7 ± 3 kJ/mol

---

# ClCC1CN1.O=CO
- OC(O)N1CC1CCl: Ea = 159 ± 2 kJ/mol, ΔE -12 ± 2 kJ/mol
- O.O=CN1CC1CCl: Ea = 172 ± 2 kJ/mol, ΔE 11 ± 2 kJ/mol
- NCC(CCl)OC=O: Ea = 209 ± 2 kJ/mol, ΔE -111 ± 2 kJ/mol
- O[C@H]1N[C@@H](CCl)CO1: Ea = 227 ± 2 kJ/mol, ΔE -89 ± 2 kJ/mol
- O.O=CC1(CCl)CN1: Ea = 329 ± 2 kJ/mol, ΔE 24 ± 2 kJ/mol
- OC(O)[C@H]1N[C@@H]1CCl: Ea = 332 ± 2 kJ/mol, ΔE -17 ± 2 kJ/mol
- OC(O)[C@H](Cl)[C@H]1CN1: Ea = 344 ± 2 kJ/mol, ΔE -17 ± 2 kJ/mol

---

# C#[N+][O-].CC(=O)OC1CN1
- CC(=O)O/C=N\OCC=N: Ea = 228 ± 3 kJ/mol, ΔE -168 ± 3 kJ/mol
- [CH]N1NCC(OC(C)=O)O1: Ea = 322 ± 3 kJ/mol, ΔE 29 ± 3 kJ/mol

---

# C#[N+][O-].C[Si](C)(C)C1CN1
- C[Si](C)(C)C1CN1/C=N\O: Ea = 66 ± 3 kJ/mol, ΔE -142 ± 3 kJ/mol
- C#N.C=O.C[Si](C)(C)C=N: Ea = 305 ± 9 kJ/mol, ΔE -170 ± 3 kJ/mol

---

# C#CC1CN1.C#[N+][O-]
- C#CC1C[NH+]1/C=N\[O-]: Ea = 79 ± 2 kJ/mol, ΔE 35 ± 2 kJ/mol
- C=NOC#CC1CN1: Ea = 177 ± 2 kJ/mol, ΔE -54 ± 2 kJ/mol
- C#CC1CN1.[C-]#[N+]O: Ea = 251 ± 3 kJ/mol, ΔE 61 ± 2 kJ/mol
- C#CC(C=N)ON=C: Ea = 259 ± 9 kJ/mol, ΔE -149 ± 2 kJ/mol

---

# C#[N+][O-].C1CN1
- O/N=C\N1CC1: Ea = 77 ± 2 kJ/mol, ΔE -126 ± 2 kJ/mol
- C#N.[O-][NH+]1CC1: Ea = 222 ± 2 kJ/mol, ΔE 10 ± 2 kJ/mol

---

# C#[N+][O-].CC(=O)NC1CN1
- CC(=O)NC1C[NH+]1/C=N\[O-]: Ea = 70 ± 3 kJ/mol, ΔE -4 ± 3 kJ/mol

---

# C#[N+][O-].c1ccc(C2CN2)cc1
- O/N=C\N1CC1c1ccccc1: Ea = 84 ± 4 kJ/mol, ΔE -131 ± 4 kJ/mol